Calculated reaction energies (gas phase, no zero-point energy; reactants and products apart; closed-shell steps only; machine-learned potential)

Reactions of C=CC(=C)C.COCCN=C=S
→ C=C(C)CCC(=S)/N=C\COC: ΔE -6 ± 1 kcal/mol
→ C=CC(=C)C/C(S)=N\CCOC: ΔE 0 ± 1 kcal/mol

Reactions of C#N.C=CCCN=C=S
→ C=CC/C=N\C(=S)C=N: ΔE +6 ± 1 kcal/mol
→ C=CC/C=N/C(=S)C=N: ΔE +5 ± 1 kcal/mol

Reactions of O=NC(Cl)C(=O)C1=CCC1=O
→ C=CC(=C=O)C(=O)C(Cl)N=O: ΔE -7 ± 1 kcal/mol
→ O=N/C(Cl)=C(\O)C1=CCC1=O: ΔE -5 ± 1 kcal/mol
→ O=C1CC=C1C(=O)/C(Cl)=N\O: ΔE -15 ± 1 kcal/mol
→ O=[NH+]C(Cl)C(=O)C1=C([O-])C=C1: ΔE +23 ± 2 kcal/mol
→ O=C1CCC12ON=C(Cl)C2=O: ΔE -32 ± 1 kcal/mol
→ O=NC(Cl)/C(O)=C1\C=CC1=O: ΔE +4 ± 1 kcal/mol

Reactions of C=CC=C.Cc1ccc(CN=C=S)cc1
→ C/C=C\Cc1cc(C)ccc1CN=C=S: ΔE -24 ± 1 kcal/mol

Reactions of C=C(OC)C(C)(CC)CC
→ CCC(=O)C(C)(CC)CC: ΔE -22 ± 1 kcal/mol

Reactions of CC#CCN=C=S.O=CO
→ CC#CCNC(=S)OC=O: ΔE -7 ± 1 kcal/mol
→ CC#CC/N=C(/S)OC=O: ΔE +7 ± 1 kcal/mol
→ C/C=C(\CN=C=S)OC=O: ΔE -25 ± 1 kcal/mol
→ C=C=C(CN=C=S)C(O)O: ΔE -1 ± 1 kcal/mol
→ C=C=C(CN=C=S)OCO: ΔE +9 ± 1 kcal/mol

Reactions of FCN=C=S.Oc1ccccc1
→ O=C1C=CC=CC1C(=S)NCF: ΔE -1 ± 1 kcal/mol
→ O[C@]12C=C[C@H](C=C1)S/C2=N/CF: ΔE +24 ± 1 kcal/mol
→ OC1=CCC(C(=S)/N=C\F)C=C1: ΔE +20 ± 1 kcal/mol
→ OC1=CC=CC(C(=S)/N=C\F)C1: ΔE +18 ± 1 kcal/mol

Reactions of C1CSP1.O=C/N=C1/CS1
→ C(=N/C1CS1)/OP1CCS1: ΔE -35 ± 1 kcal/mol
→ O=C/N=C(\[S-])C[S+]1CCP1: ΔE -4 ± 1 kcal/mol
→ O/C=N\[C@@]1([C@H]2CPS2)CS1: ΔE -29 ± 1 kcal/mol

Reactions of CCCN=C=S.F
→ CCCNC(F)=S: ΔE -7 ± 1 kcal/mol
→ CCC/N=C(\F)S: ΔE +6 ± 1 kcal/mol

Reactions of CC1=C(Cl)C1(C)CCl
→ C/C([C]Cl)=C(\C)CCl: ΔE +24 ± 2 kcal/mol
→ CC(Cl)=C=C(C)CCl: ΔE -17 ± 1 kcal/mol
→ CC1=C(Cl)CC1(C)Cl: ΔE -29 ± 1 kcal/mol
→ C=C=C(Cl)C(C)CCl: ΔE -14 ± 1 kcal/mol
→ CC1=C(C)C1(Cl)CCl: ΔE -10 ± 1 kcal/mol
→ C.C=C1C(Cl)=C1CCl: ΔE +31 ± 1 kcal/mol

Reactions of NCCN=C=S.[SiH4]
→ NCC/N=C/S[SiH3]: ΔE -25 ± 1 kcal/mol
→ [H][H].[SiH3]NCCN=C=S: ΔE -5 ± 1 kcal/mol

Reactions of Cl[C@@H]1CCN2C[C@@H]1O2
→ C=NCCC(Cl)C=O: ΔE -36 ± 1 kcal/mol